Computed reactions, easiest found (gas phase, electronic energies; ±3 kJ/mol)

reaction, barrier, reaction energy (kJ/mol)
CC1=C2C(=O)N=C=CC12>>C[C@@]12C(=C=O)[C@@H]1[C@@H]2C#N  52  -97
CC1=C2C(=O)N=C=CC12>>CC(=C=CC#N)C=C=O  188  -215